Isomers by computed energy, kJ/mol (electronic energies, gas phase; best shapes found; from a machine-learned potential, ±1.8 kJ/mol)

CC(=O)C(N)N < CC(N)(O)C=N < C[C@@]1(O)N[C@@H]1N
0, 13, 81